Easiest reactions found, calculated (gas phase, electronic energies; reactants and products apart; closed-shell steps only)

Start: C[C@@H]1[C@H](C)CN[C@@H]1C
* C=N[C@H](C)[C@H](C)CC, barrier 465 ± 2 kJ/mol, reaction energy 48 ± 2 kJ/mol

Start: CC(=O)P1NCCO1
* CC1(O)N2CCOP21, barrier 238 ± 9 kJ/mol, reaction energy 74 ± 2 kJ/mol
* C=C(O)P1NCCO1, barrier 286 ± 2 kJ/mol, reaction energy 30 ± 2 kJ/mol  ([1,3] hydrogen shift)
* CC(=O)/P=N/CCO, barrier 305 ± 2 kJ/mol, reaction energy 133 ± 2 kJ/mol
* C1COP=N1.CC=O, barrier 396 ± 2 kJ/mol, reaction energy 71 ± 2 kJ/mol  (loss of acetaldehyde)
* C=NP(OC)C(C)=O, barrier 467 ± 2 kJ/mol, reaction energy 75 ± 2 kJ/mol

Start: CCOCC(C)C(Br)Br
* Br.CCOC/C(C)=C\Br, barrier 234 ± 3 kJ/mol, reaction energy 73 ± 3 kJ/mol  (loss of hydrogen bromide)
* Br.CCOC/C(C)=C/Br, barrier 235 ± 3 kJ/mol, reaction energy 72 ± 3 kJ/mol  (loss of hydrogen bromide)
* CCOCCC[Br+][CH-]Br, barrier 489 ± 3 kJ/mol, reaction energy 351 ± 3 kJ/mol

Start: CP1[C@@H]2CS[C@H]1CO2
* CPC1CSC=CO1, barrier 265 ± 9 kJ/mol, reaction energy 52 ± 2 kJ/mol
* CP1C=COC1CS, barrier 269 ± 9 kJ/mol, reaction energy 28 ± 2 kJ/mol
* CP12=CCOC1CS2, barrier 271 ± 9 kJ/mol, reaction energy 107 ± 2 kJ/mol  ([1,2] shift of a group)
* CP1C=CSC1CO, barrier 273 ± 2 kJ/mol, reaction energy -8 ± 2 kJ/mol
* C[C@@H]1CO[C@H]2CSP12, barrier 307 ± 2 kJ/mol, reaction energy -20 ± 2 kJ/mol
* CP1C[C@@H]2O[C@H]1CS2, barrier 323 ± 2 kJ/mol, reaction energy -24 ± 2 kJ/mol
* CP1CCSC1C=O, barrier 332 ± 9 kJ/mol, reaction energy -35 ± 2 kJ/mol

Start: CC/C=C(/C)C(O)SCC
* CC/C=C(/C)C=O.CCS, barrier 188 ± 3 kJ/mol, reaction energy 46 ± 3 kJ/mol

Start: O=NOCCC(=O)O
* O=NOC(=O)CCO, barrier 154 ± 2 kJ/mol, reaction energy 47 ± 2 kJ/mol
* N=O.O=CCC(=O)O, barrier 184 ± 2 kJ/mol, reaction energy 60 ± 9 kJ/mol
* C=CC(=O)O.O=NO, barrier 230 ± 2 kJ/mol, reaction energy 67 ± 2 kJ/mol
* O=NOCC=C(O)O, barrier 310 ± 2 kJ/mol, reaction energy 105 ± 2 kJ/mol  ([1,3] hydrogen shift)
* CCON=O.O=C=O, barrier 333 ± 2 kJ/mol, reaction energy -25 ± 2 kJ/mol  (loss of carbon dioxide)

Start: NOC(O)CF.O=C1CC2NP12
* N=CC/C([O-])=P/[NH2+]OC(O)CF, barrier 24 ± 4 kJ/mol, reaction energy -53 ± 4 kJ/mol
* NO[C@@H](CF)OP1N[C@H]1CC=O, barrier 214 ± 4 kJ/mol, reaction energy -110 ± 4 kJ/mol
* O=CC[C@@H]1NP1NO[C@H](O)CF, barrier 293 ± 4 kJ/mol, reaction energy -94 ± 4 kJ/mol

Start: CO/C=C/C(N)(O)C=N
* CO/C=C/C(=O)C=N.N, barrier 177 ± 3 kJ/mol, reaction energy 30 ± 3 kJ/mol  (loss of ammonia)
* CO/C=C/C(=N)C=N.O, barrier 223 ± 3 kJ/mol, reaction energy 45 ± 3 kJ/mol  (loss of water)
* COC=C=C(N)C=N.O, barrier 263 ± 3 kJ/mol, reaction energy 124 ± 3 kJ/mol  (loss of water)
* CO/C=C/C([NH3+])(O)[C-]=N, barrier 268 ± 3 kJ/mol, reaction energy 245 ± 3 kJ/mol  ([1,3] hydrogen shift)
* CO/C=[C-]/C([NH3+])(O)C=N, barrier 297 ± 3 kJ/mol, reaction energy 270 ± 3 kJ/mol  ([1,3] hydrogen shift)
* C=COC.N=CC(=N)O, barrier 394 ± 3 kJ/mol, reaction energy 43 ± 3 kJ/mol

Start: CCC1(C)N=C=C(F)N1
* CC/C(C)=N\[C]C(=N)F, barrier 47 ± 3 kJ/mol, reaction energy -67 ± 3 kJ/mol  (ring opening)
* CC/C(C)=[NH+]\[C-](F)C#N, barrier 108 ± 3 kJ/mol, reaction energy -67 ± 3 kJ/mol  (ring opening)
* C[C@@]12CC[C@@](F)(C=N1)N2, barrier 177 ± 3 kJ/mol, reaction energy -238 ± 3 kJ/mol

Start: N[C@@H](O[C@H]([SiH3])C=O)C(=O)CO
* N[C@H]1O[C@@H](C=O)[SiH2]O[C@@H]1CO, barrier 179 ± 3 kJ/mol, reaction energy -153 ± 3 kJ/mol
* NC(O/C([SiH3])=C/O)C(=O)CO, barrier 285 ± 3 kJ/mol, reaction energy 36 ± 3 kJ/mol  ([1,3] hydrogen shift)
* C=O.N[C@H](C=O)O[C@H]([SiH3])C=O, barrier 455 ± 3 kJ/mol, reaction energy 114 ± 3 kJ/mol  (loss of formaldehyde)

Start: CS/C(=N\O)C1=CNC1C
* C/C=C(C=N)\C(=N\O)SC, barrier 113 ± 3 kJ/mol, reaction energy -59 ± 3 kJ/mol  (ring opening)
* C.CC1NC=C1C(=S)N=O, barrier 297 ± 9 kJ/mol, reaction energy 126 ± 9 kJ/mol  (loss of methane)
* CS/C(NO)=C1/C=NC1C, barrier 323 ± 3 kJ/mol, reaction energy 40 ± 3 kJ/mol  ([1,5] hydrogen shift)
* C=CC(C=N)/C(=N/O)SC, barrier 334 ± 3 kJ/mol, reaction energy -28 ± 3 kJ/mol

Start: C=C/C(CC)=C(\Br)NC
* CCC1=CCC1(Br)NC, barrier 182 ± 3 kJ/mol, reaction energy 13 ± 3 kJ/mol  (ring closure (ring of 4))
* CNC(Br)=C1CCCC1, barrier 442 ± 3 kJ/mol, reaction energy -63 ± 3 kJ/mol